Addition: 15 computed examples (gas phase, electronic energies; relative to separate molecules; closed-shell steps only; from a machine-learned potential)

(reaction energy, barrier; kcal/mol)
Br.CC(=O)OC=C=O>>CC(=O)OCC(=O)Br  -36.9 ± 0.6  16.5 ± 0.6
Br.O=C=Cc1ccccc1>>O=C=CC1(Br)C=CC=CC1  16.3 ± 0.8  34.7 ± 0.8
C=COC.O=C=CCF>>COC(C)OC#CCF  10.2 ± 0.6  38.7 ± 0.6
CC(=O)O/C=C/N(C)C.CO>>COC(CN(C)C)OC(C)=O  -20.7 ± 0.8  58.0 ± 0.8
CN(C)/C=C/CCl.O=P(O)(O)O>>CN(C)/C=C/C(Cl)P(O)(O)(O)O  21.2 ± 0.8  60.9 ± 0.8
C/C=C\N(C)C.CCO>>C[C@@H](O)[C@@H](C)CN(C)C  -29.1 ± 0.6  91.6 ± 0.7
C=CN(C)C.CN>>CNCCN(C)C  -14.1 ± 0.5  55.5 ± 0.5
C=COC.NCC=C=O>>COC(C)OC#CCN  8.9 ± 0.6  43.2 ± 0.7
C=C/C=C\N(C)C.C=[N+](C)[O-]>>C=C/C=C\N(C)CCN(C)O  -21.3 ± 0.8  46.4 ± 0.8
C=COC.CN(C)/C=C/C1CO1>>CO[C@@H](C)[C@@H](/C=C1/CO1)N(C)C  -8.4 ± 0.8  50.8 ± 0.9
O=C=CS.O=[O+][O-]>>O=C=CSOOO  -41.8 ± 0.5  7.4 ± 0.6
CS.O=C=Cc1ccco1>>O=C(/C=C1\CC=CO1)CS  -16.4 ± 0.7  57.7 ± 0.7
C=CN(C)C.O>>CC(O)N(C)C  -13.8 ± 0.4  37.4 ± 0.5
C=C([SiH3])SN.O=CCl>>C=C([SiH2]OCCl)SN  -39.5 ± 0.6  36.8 ± 0.6
NC=C=O.Nc1ccccc1>>N=CC(=O)C1C=CC(N)=CC1  -2.1 ± 0.8  48.6 ± 0.8